Easiest reactions found, calculated (gas phase, no zero-point energy; relative to the pair in contact; products in contact; closed-shell steps only; from a machine-learned potential, ±3 kJ/mol)

product, barrier, reaction energy (kJ/mol)

Reactions of FC(F)c1ccccc1.[Cl-]
FC(Cl)c1ccccc1.[F-]	180	117  (substitution at carbon)
F/C=C1\C=CC=CC1Cl.[F-]	277	240
F/C=C1/C=CC=CC1Cl.[F-]	283	241
FC(F)C=C1C=CC=C1.[Cl-]	605	149

* * *

Reactions of C=Cc1ccccc1.[Cl-]
C#C.[Cl-].c1ccccc1	465	134  (loss of acetylene)